Calculated barriers (electronic energies, gas phase; closed-shell steps only)

Reactions of C/C(O)=C1/COC(C)N1
→ C[C@H]1N[C@@]2(CO1)O[C@H]2C: activation energy 64.9 ± 0.7 kcal/mol
→ C/C=N/C(CO)=C(\C)O: activation energy 65.1 ± 0.6 kcal/mol
→ C=COCC(=N)C(C)O: activation energy 68.1 ± 0.7 kcal/mol
→ CC(=O)N/C(C)=C(\C)O: activation energy 72.5 ± 2.1 kcal/mol
→ C=COC/C(N)=C(/C)O: activation energy 76.9 ± 0.6 kcal/mol
→ C=C=C1COC(C)N1.O: activation energy 82.5 ± 0.6 kcal/mol
→ C.CC1NC(=C=O)CO1: activation energy 91.8 ± 0.6 kcal/mol

Reactions of C=C(C)[C@H](O)[C@@](C)(F)NC
→ C=C(C)C(O)/C(C)=N\C.F: activation energy 39.6 ± 0.7 kcal/mol

Reactions of BCCC(C)(N)C=C
→ C[C@H]1BCC[C@@]1(C)N: activation energy 43.0 ± 0.6 kcal/mol
→ B[C@H]1CC[C@](C)(N)C1: activation energy 79.1 ± 0.6 kcal/mol
→ BC(C)C/C=C(/C)N: activation energy 81.6 ± 0.6 kcal/mol

Reactions of C/C=C(\CC)SCF
→ CCC(=S)C(C)CF: activation energy 72.8 ± 2.1 kcal/mol
→ C.C=CC(=C)SCF: activation energy 83.3 ± 0.6 kcal/mol
→ CC=C=CC.FCS: activation energy 85.7 ± 0.6 kcal/mol

Reactions of C/C=N/C1=CC1
→ C=C[C]/N=C\C: activation energy 26.1 ± 0.4 kcal/mol
→ CCN=C1C=C1: activation energy 63.0 ± 0.5 kcal/mol
→ C=CN=C1CC1: activation energy 63.6 ± 0.5 kcal/mol
→ C=CNC1=CC1: activation energy 70.8 ± 0.4 kcal/mol

Reactions of O=C(O)C(=O)C1CC1
→ O=C1OC1(O)C1CC1: activation energy 35.2 ± 0.3 kcal/mol
→ O=C(O)C1=CCCO1: activation energy 56.6 ± 0.3 kcal/mol
→ O=C(O)C1CC1.[C-]#[O+]: activation energy 61.1 ± 0.3 kcal/mol
→ O=C(O)C(O)=C1CC1: activation energy 80.6 ± 0.3 kcal/mol